Loss of acetylene, calculated barrier (gas phase, no zero-point energy; closed-shell steps only; ±0.5 kcal/mol)

(barrier; kcal/mol)
C#CC(O)(O)OC>>C#C.COC(=O)O  54
C=COC(=C)CBr>>C#C.CC(=O)CBr  61
C=CC(C#N)(N=C)C(=O)C=O>>C#C.C/N=C(\C#N)C(=O)C=O  67
C=CC(C)(Cl)C(=S)C(C)C>>C#C.C/C(Cl)=C(/S)C(C)C  68
C=CC(C#CC)(CC)N=C=O>>C#C.CC=C=C(CC)N=C=O  69
C=CC(C#N)(N=C)C(=O)C=O>>C#C.C=NC(=C=N)C(=O)C=O  75
C=CC1COC=C1O>>C#C.OC1=CCOC1  75
C#C[C@@](C)(O)[C@](C)(O)CC>>C#C.C=C(O)C(C)(O)CC  77
C#C[C@@](C)(O)[C@](C)(O)CC>>C#C.CCC(C)(O)C(C)=O  78
C=CC(C#CC)(CC)N=C=O>>C#C.CC#C/C(CC)=N\C=O  84
C=COCCC(CC)CC>>C#C.CCC(CC)CCO  85